Easiest reactions found, calculated (electronic energies, gas phase; products apart; closed-shell steps only; from a machine-learned potential)

From C#CC#COCO

| product | barrier (kJ/mol) | reaction energy (kJ/mol) | kind |
|---|---|---|---|
| C#CC=C=O.C=O | 103 ± 1 | -47 ± 1 | loss of formaldehyde |
| C=C=C=C=O.C=O | 151 ± 2 | -30 ± 1 | loss of formaldehyde |
| C#CC#CO.C=O | 188 ± 1 | 70 ± 1 | loss of formaldehyde |

* * *

From CC(S)OC(N)=O

| product | barrier (kJ/mol) | reaction energy (kJ/mol) | kind |
|---|---|---|---|
| CC=S.NC(=O)O | 103 ± 2 | 64 ± 2 |  |
| C=CS.NC(=O)O | 206 ± 2 | 75 ± 2 |  |
| CC(S)OC(=N)O | 228 ± 2 | 87 ± 2 | [1,3] hydrogen shift |
| CC=O.NC(=O)S | 261 ± 2 | 86 ± 2 | loss of acetaldehyde |

* * *

From CCC1=[NH+]C=CC1C(C)=O

| product | barrier (kJ/mol) | reaction energy (kJ/mol) | kind |
|---|---|---|---|
| C/C=C1/NC=CC1C(C)=[OH+] | 110 ± 3 | 97 ± 3 | [1,5] hydrogen shift |
| CCC1=NC=CC1C(C)=[OH+] | 211 ± 3 | 133 ± 3 | [1,5] hydrogen shift |

* * *

From CO[C@]12C[C@@]1(C#N)O[C@@H](C)O2

| product | barrier (kJ/mol) | reaction energy (kJ/mol) | kind |
|---|---|---|---|
| C=C1O[C@@H](C)O[C@@]1(C#N)OC | 247 ± 3 | -51 ± 3 |  |
| C=CO[C@@]1(OC)C[C@]1(O)C#N | 285 ± 3 | 57 ± 3 |  |
| COC1=C[C@@]1(C#N)O[C@@H](C)O | 320 ± 3 | 112 ± 3 |  |

* * *

From O=C/C=C1\CS1

| product | barrier (kJ/mol) | reaction energy (kJ/mol) | kind |
|---|---|---|---|
| CC(=S)C=C=O | 142 ± 2 | -58 ± 2 |  |
| O/C=C\C1=CS1 | 193 ± 2 | 126 ± 2 | [1,5] hydrogen shift |
| OC=C=C1CS1 | 291 ± 2 | 108 ± 2 | [1,3] hydrogen shift |

* * *

From C#CSC(=C)OC

| product | barrier (kJ/mol) | reaction energy (kJ/mol) | kind |
|---|---|---|---|
| COC1=[S+][C-]=CC1 | 170 ± 2 | 54 ± 2 | ring closure (ring of 5) |
| C=C(OC)C1=CS1 | 235 ± 9 | 28 ± 2 |  |
| C#COC.C=C=S | 255 ± 2 | 128 ± 2 |  |
| C=C=O.CC=C=S | 318 ± 9 | -58 ± 2 | loss of ketene |
| C=C1COC(=C)S1 | 326 ± 9 | -162 ± 2 |  |

* * *

From C/N=C(\C)C(Cl)Cl

| product | barrier (kJ/mol) | reaction energy (kJ/mol) | kind |
|---|---|---|---|
| CNC(C)=C(Cl)Cl | 239 ± 2 | 16 ± 2 | [1,3] hydrogen shift |
| C=N/C(C)=C\Cl.Cl | 282 ± 2 | 72 ± 2 | loss of hydrogen chloride |
| C.CN=C=C(Cl)Cl | 465 ± 2 | 160 ± 2 | loss of methane |

* * *

From CC(=O)CC1=C(P)NC1

| product | barrier (kJ/mol) | reaction energy (kJ/mol) | kind |
|---|---|---|---|
| C=C(CC(C)=O)C(=N)P | 125 ± 3 | -59 ± 3 | ring opening |
| CC(=O)CC1=C([PH-])[NH2+]C1 | 224 ± 3 | 107 ± 3 | [1,3] hydrogen shift |
| C[C@]1(O)CC2=CN[C@]21P | 269 ± 3 | 155 ± 3 |  |
| C=C(O)CC1=C(P)NC1 | 294 ± 3 | 51 ± 3 | [1,3] hydrogen shift |
| C=C1CNC1P.C=C=O | 309 ± 3 | 136 ± 3 | loss of ketene |